Isomers by computed energy, kcal/mol (gas phase, no zero-point energy; best shapes found)

[NH2+]=CS  0.0
[NH3+]C=S  17.5 ± 0.2
N=C[SH2+]  41.8 ± 0.2

CB(O)O[C@@H]1C=C(N)[C@H]1C=O  0.0
CB(O/C=C\O)/C(N)=C\C=O  30.9 ± 0.8
CB1OC=C(O)C1(N)/C=C\O  35.5 ± 0.8
CB1O[C@@H]2[C@H](O)[C@@]1(N)[C@H]2C=O  38.9 ± 0.8

C[C@H](O)[C@@H](C)N(Br)C=O  0.0
C[C@H]1N(Br)CO[C@]1(C)O  4.9 ± 0.6
CC(=O)C(C)N(Br)CO  11.7 ± 0.6
C[C@@H]1OOCN(Br)[C@@H]1C  65.8 ± 0.6

CCCC1(C)CCC=NP1  0.0
CCCC1(C)CCCN=P1  4.1 ± 0.7
CC/C=N\P=C(/C)CCC  15.0 ± 0.7
CCCC1(C)CCC=[NH+][P-]1  16.1 ± 0.7
CCCC1(C)CC=CN=[PH2]1  20.7 ± 0.7

C[C@@H](S)[C@](C)(Br)C=O  0.0
CO/C(=C/Br)C(C)S  19.5 ± 0.6
COC[C@@]1(Br)S[C@H]1C  20.2 ± 0.6
CO/C=C(/Br)C(C)S  21.2 ± 0.6

N[C@@H]1CC[C@@H]([C@@H](N)O)CS1  0.0
N=CCC[C@H](CS)[C@@H](N)O  17.2 ± 0.7
N[C@@H](O)[C@@H]1CC[C@H]([S-])[NH2+]C1  23.4 ± 0.7
N[C@@H]1CC[C-]([C@@H]([NH3+])O)CS1  69.7 ± 0.7

N[C@@H]1CC[C@H](CBr)N1S  0.0
CCC(N)/[N+]([S-])=C/CBr  11.3 ± 0.6
N=CCCC(CBr)NS  13.3 ± 0.6
NC(C/C=C\CBr)NS  15.8 ± 0.6

C=CN/C(=C\CF)CO  0.0
OC/C(=C/CF)N1CC1  16.4 ± 0.6
FCCC1(N2CC2)CO1  21.3 ± 0.6

C=C(C=O)/C(C)=C(/C)CCl  0.0
C=C=C(C)C(C)(C=O)CCl  12.8 ± 0.7
C=C1C(=C)[C@@](C)(CCl)[C@H]1O  13.5 ± 0.7
CC#CCO/C=C(\C)CCl  31.7 ± 0.7

CC1=C(C=O)C(C)(C)C1=O  0.0
CC(=C=O)C(C=O)=C(C)C  3.6 ± 0.4
C=C(C)C(C=O)C(C)=C=O  8.0 ± 0.4
CC(=C=O)C(=C=O)C(C)C  9.0 ± 0.4
C=C1C(=O)C(C)(C)/C1=C/O  10.4 ± 0.4